Calculated reaction energies (gas phase, no zero-point energy; products apart; ±0.5 kcal/mol)

**ClCC1NCCO1**
1. ClC1COCCN1; ΔE = -3.1 kcal/mol
2. CC1=NCCO1.Cl; ΔE = -3.7 kcal/mol
3. OCCN/C=C/Cl; ΔE = 11.5 kcal/mol
4. OCC/N=C/CCl; ΔE = 6.0 kcal/mol
5. OCC/N=C\CCl; ΔE = 9.3 kcal/mol
6. C=C1NCCO1.Cl; ΔE = 11.5 kcal/mol
7. C1=NCCO1.CCl; ΔE = 9.6 kcal/mol
8. C=CNC(O)CCl; ΔE = 2.4 kcal/mol
9. C1CO1.N=CCCl; ΔE = 41.2 kcal/mol
10. C=NC(CCl)OC; ΔE = 15.7 kcal/mol